[3,3] sigmatropic shift, calculated (electronic energies, gas phase)

(barrier, reaction energy; kJ/mol)
C#CSC/C(S)=C/[SiH3]>>C=C(S)C([SiH3])C=C=S  89 ± 2  -52 ± 2
C=C=C=C(C=C)OC=C>>C=CC#CC(=C)CC=O  129 ± 2  -97 ± 2
C#CC(N)OC(=O)CCCl>>NC=C=COC(=O)CCCl  158 ± 3  9 ± 3
C=CCN(C)C1=C(O)CC1>>C=CCC1(O)CC/C1=N/C  167 ± 4  -50 ± 3
C=C=C=C(C=C)OC=C>>C=C=C=C=CCCC=O  189 ± 2  -22 ± 2
N[C@@]1(F)CC=C[C@@H]2C[C@@]21N=O>>N[C@@]1(F)C[C@@H]2C=CCC1=NO2  190 ± 9  43 ± 3